Calculated reaction energies (gas phase, electronic energies; relative to the pair in contact; products in contact; ±0.7 kcal/mol)

CN(C)/C=C/C1CCC1.[Br-]
- CBr.C[N-]/C=C/C1CCC1: energy change +46.9 kcal/mol